Easiest reactions found, calculated (gas phase, electronic energies; reactants and products apart; closed-shell steps only; machine-learned potential)

Reactant: N.O=[N+]([O-])/C=C\[N+](=O)[O-]
Product: NC(/C=[N+](/[O-])O)[N+](=O)[O-]
Barrier: 41 ± 3 kJ/mol
Reaction energy: -67 ± 3 kJ/mol

Reactant: N.O=[N+]([O-])/C=C\[N+](=O)[O-]
Product: N.O=[N+]([O-])C=C=[N+]([O-])O
Barrier: 132 ± 3 kJ/mol
Reaction energy: 123 ± 3 kJ/mol

Reactant: N.O=[N+]([O-])/C=C\[N+](=O)[O-]
Product: N/C=C/[N+](=O)[O-].O=NO
Barrier: 263 ± 3 kJ/mol
Reaction energy: -85 ± 3 kJ/mol

Reactant: N.O=[N+]([O-])/C=C\[N+](=O)[O-]
Product: O=N/C=C\[N+](=O)[O-].[NH3+][O-]
Barrier: 290 ± 3 kJ/mol
Reaction energy: 231 ± 3 kJ/mol

---

Reactant: C#CC(C)(N)CNC
Product: C=C=C(C)N.C=NC
Barrier: 202 ± 2 kJ/mol
Reaction energy: 73 ± 2 kJ/mol

Reactant: C#CC(C)(N)CNC
Product: C#CC(=C)CNC.N
Barrier: 316 ± 2 kJ/mol
Reaction energy: 66 ± 2 kJ/mol

Reactant: C#CC(C)(N)CNC
Product: CN1C[C-]2[NH2+]C2(C)C1
Barrier: 330 ± 9 kJ/mol
Reaction energy: 118 ± 2 kJ/mol

Reactant: C#CC(C)(N)CNC
Product: C=C1NC1(C)CNC
Barrier: 376 ± 2 kJ/mol
Reaction energy: 13 ± 2 kJ/mol

---

Reactant: CNC1=NOP(C(C)N)CO1
Product: CNC1=NOP(CO)C(C)N1
Barrier: 205 ± 3 kJ/mol
Reaction energy: -10 ± 3 kJ/mol

Reactant: CNC1=NOP(C(C)N)CO1
Product: C/N=C1/NOP(C(C)N)CO1
Barrier: 218 ± 3 kJ/mol
Reaction energy: 33 ± 3 kJ/mol

Reactant: CNC1=NOP(C(C)N)CO1
Product: CN=C=NOP(CO)C(C)N
Barrier: 276 ± 3 kJ/mol
Reaction energy: 120 ± 3 kJ/mol

---

Reactant: C#N.CN(C)/C=C/[N+](=O)[O-]
Product: CN(C)C1C=[N+]([O-])OC=N1
Barrier: 114 ± 3 kJ/mol
Reaction energy: -1 ± 3 kJ/mol

Reactant: C#N.CN(C)/C=C/[N+](=O)[O-]
Product: CN(C)C(C#N)/C=[N+](\[O-])O
Barrier: 156 ± 3 kJ/mol
Reaction energy: -18 ± 3 kJ/mol

Reactant: C#N.CN(C)/C=C/[N+](=O)[O-]
Product: CN(C)C1C=NO[N+]([O-])=C1
Barrier: 226 ± 3 kJ/mol
Reaction energy: 130 ± 3 kJ/mol

---

Reactant: C[C@H]1[C@H](SSC(=O)O)[C@]1(C)N
Product: C[C@H]1[C@H](SS)[C@]1(C)N.O=C=O
Barrier: 176 ± 3 kJ/mol
Reaction energy: -24 ± 3 kJ/mol

---

Reactant: COC(=C=C(N)F)/C=C\S
Product: COC(/C=C(\N)F)=C/C=S
Barrier: 27 ± 3 kJ/mol
Reaction energy: -106 ± 3 kJ/mol

---

Reactant: C=C[N+](=O)[O-].FB(F)F
Product: [O-]/[N+](=C/CF)OB(F)F
Barrier: 104 ± 3 kJ/mol
Reaction energy: 52 ± 3 kJ/mol

Reactant: C=C[N+](=O)[O-].FB(F)F
Product: O=[N+]([O-])C(F)CB(F)F
Barrier: 198 ± 3 kJ/mol
Reaction energy: 68 ± 3 kJ/mol

Reactant: C=C[N+](=O)[O-].FB(F)F
Product: C=CF.O=NOB(F)F
Barrier: 224 ± 3 kJ/mol
Reaction energy: 59 ± 3 kJ/mol

Reactant: C=C[N+](=O)[O-].FB(F)F
Product: C=C([N+](=O)O)[B-](F)(F)F
Barrier: 245 ± 3 kJ/mol
Reaction energy: 82 ± 3 kJ/mol

Reactant: C=C[N+](=O)[O-].FB(F)F
Product: C=C=[N+](O)O[B-](F)(F)F
Barrier: 258 ± 3 kJ/mol
Reaction energy: 84 ± 3 kJ/mol

---

Reactant: O=[N+]([O-])/C=C/Br
Product: O=NO/C=C/Br
Barrier: 253 ± 2 kJ/mol
Reaction energy: -1 ± 2 kJ/mol

Reactant: O=[N+]([O-])/C=C/Br
Product: [O-][N+](O)=C=CBr
Barrier: 260 ± 2 kJ/mol
Reaction energy: 156 ± 2 kJ/mol

Reactant: O=[N+]([O-])/C=C/Br
Product: C#CBr.O=NO
Barrier: 270 ± 2 kJ/mol
Reaction energy: 145 ± 2 kJ/mol